Isomers by computed energy, kcal/mol (gas phase, no zero-point energy; best shapes found; from a machine-learned potential, ±0.6 kcal/mol)

isomer,energy
CN1C=N[C@H]2CS[C@@H]1C2,0
CN1C=C[C@@H]2CS[C@H]1N2,12
C=N[C@H]1CS[C@@H](N=C)C1,27
C=CSC/C=N\C=N\C,38
C[NH+]1C=NC2[CH-]C1SC2,75

---

isomer,energy
O=C(S)CCS,0
OC(=S)CCS,3
OC1(S)CCS1,15
O/C(S)=C\CS,17

---

isomer,energy
CC(C)(F)CC=O,0
CC(C)(F)/C=C/O,9
C[C@@]1(F)C[C@@H](O)C1,14

---

isomer,energy
CC[C@]1(S)C[C@H]2S[C@H]2C1,0
CC[C@]1(S)C=C[C@@H](S)C1,3
CCC(C)(S)/C=C\C=S,19